Computed reactions and their energies (electronic energies, gas phase; products apart; ±0.6 kcal/mol)

reaction, reaction energy (kcal/mol)
C=C(O)OC#CCCl -> C=C=O.O=C=CCCl | -24
C=C(O)OC#CCCl -> C=C=C=O.C=C=O.Cl | 9
C=C(O)OC#CCCl -> C#CO.O=C=CCCl | 10
C/C=N\C(N)=C1CCC1 -> CC/N=C(/N)C1=CCC1 | -3
C/C=N\C(N)=C1CCC1 -> C/C=N\C(=N)C1CCC1 | -6
C/C=N\C(N)=C1CCC1 -> NC1=NCCC12CCC2 | -25
F[C@@H]1CN2N[C@H]12 -> FC1[CH-][NH+]=NC1 | -18
CCC1=C(N)CPCO1 -> C=C(N)C(=O)CC.C=P | 20
CCC1=C(N)CPCO1 -> C=PCC(N)C(=O)CC | 1
CCC1=C(N)CPCO1 -> C=PC/C(N)=C(\O)CC | 10
CCC1=C(N)CPCO1 -> CCC1=C([NH3+])[CH-]PCO1 | 57
CCC1=C(N)CPCO1 -> CC=C=C(N)CPCO | 28